Computed reactions and their energies (gas phase, electronic energies; products in contact; closed-shell steps only; from a machine-learned potential)

# CSC(C)(NO)C(C)=S

| product | reaction energy (eV) |
|---|---|
| CSNC(C)(O)C(C)=S | -1.23 ± 0.03 |
| CC#[S+].CSC(C)=N.[OH-] | 2.68 ± 0.09 |